Calculated barriers for different R in [R]C1=CC(=O)OC1=O with phosphaethene (addition) (gas phase, electronic energies; relative to separate molecules; lowest routes found; machine-learned potential, ±0.8 kcal/mol)

R = 4-chlorophenyl: C=P.O=C1C=C(c2ccc(Cl)cc2)C(=O)O1 → C=PC1(c2ccc(Cl)cc2)CC(=O)OC1=O

barrier, reaction energy (kcal/mol)
- cyclopropyl  29.0  -22.1
- formyl  26.1  -29.6
- hydroxy  35.6  -17.2
- vinyl  32.4  -21.9
- 4-chlorophenyl  30.9  -21.5